Calculated relative energies of isomers, kJ/mol (gas phase, electronic energies; best shapes found; from a machine-learned potential, ±2 kJ/mol)

| isomer | energy |
|---|---|
| OC1=CCCNC1O | 0 |
| NCC/C=C(/O)C=O | 24 |
| O[C@]12CCCN[C@H]1O2 | 33 |
| O/C=N\CC/C=C/O | 61 |
| OC1=C[CH-]C[NH2+]C1O | 226 |

---

| isomer | energy |
|---|---|
| COC1=C(N)OCC(C)S1 | 0 |
| COC(=S)[C@]1(N)OC[C@@H]1C | 15 |
| COC(=C=N)SC(C)CO | 112 |

---

| isomer | energy |
|---|---|
| CC1=NC(C=O)OC1 | 0 |
| CC1=N/C(=C\O)OC1 | 9 |
| CC(C=O)/N=C/C=O | 33 |
| C=C1COC(C=O)N1 | 45 |
| CC(C=O)/N=C\C=O | 55 |
| C=C(CO)/N=C\C=O | 85 |
| CC1=CO[C@H]2[C@@H](O)N12 | 117 |
| C=C1CO[C@H]2[C@@H](O)N12 | 134 |

---

| isomer | energy |
|---|---|
| O=CC(O)(CO)CCl | 0 |
| COC(Cl)C(=O)CO | 34 |
| OC[C@]1(O)CO[C@H]1Cl | 62 |